O=C(Cl)COC(F)(F)F with 14 partners: lowest computed barriers found (gas phase, no zero-point energy; reactants and products apart; machine-learned potential, ±0.9 kcal/mol)

barrier and reaction energy in kcal/mol
ammonia → Cl.NC(=O)COC(F)(F)F   8.8   -13.8
dimethylborane → CB(C)OC(Cl)COC(F)(F)F   9.8   -50.9
acetic acid → CC(=O)OC(O)(Cl)COC(F)(F)F   13.5   -3.1
vinyl alcohol → O=CCC(O)(Cl)COC(F)(F)F   15.5   -21.9
N,N-dimethylvinylamine → CC(O/C(Cl)=C\OC(F)(F)F)N(C)C   22.0   +1.4
ozone → FC(F)(F)OCC1(Cl)OOOO1   26.9   +16.2
methyl hydroperoxide → COOC(=O)COC(F)(F)F.Cl   27.2   -9.4
isoprene → CC1=CCC(Cl)(COC(F)(F)F)OC1   27.6   -23.3
boron trifluoride → FB(F)OC(F)(Cl)COC(F)(F)F   28.5   +5.0
1,3-butadiene → C=CC(Cl)CC(=O)COC(F)(F)F   33.0   -17.7
furan → O=C(COC(F)(F)F)[C@H]1C=CO[C@H]1Cl   36.2   -3.5
silane → O=CCOC(F)(F)F.[SiH3]Cl   36.7   -26.2
hydrogen chloride → OC(Cl)(Cl)COC(F)(F)F   36.8   -0.7
hydrogen cyanide → N=CO/C(Cl)=C/OC(F)(F)F   42.9   +13.2